Calculated barriers (gas phase, no zero-point energy; relative to separate molecules; ±4 kJ/mol)

reactant: C=C=N[C@@H]1O[C@H]2CCC[C@H]21
product: C1=C2CCCC2O1.CC#N
barrier: 185 kJ/mol

reactant: C=C=N[C@@H]1O[C@H]2CCC[C@H]21
product: C=C=N[C@H](O)[C@H]1C=CCC1
barrier: 272 kJ/mol

reactant: C=C=N[C@@H]1O[C@H]2CCC[C@H]21
product: C=C=N/C=C/CCCC=O
barrier: 278 kJ/mol

reactant: C=C=N[C@@H]1O[C@H]2CCC[C@H]21
product: C=C/N=C/OC1C=CCC1
barrier: 292 kJ/mol

reactant: C=C=N[C@@H]1O[C@H]2CCC[C@H]21
product: C=C=NC(O)C1=CCCC1
barrier: 432 kJ/mol

---

reactant: CSCC(=S)S.SC1=CCSS1
product: CSCC(=S)SC1(S)CCSS1
barrier: 82 kJ/mol

reactant: CSCC(=S)S.SC1=CCSS1
product: CSC[C@@H](S)S[C@H]1CSSC1=S
barrier: 83 kJ/mol

reactant: CSCC(=S)S.SC1=CCSS1
product: CSCC(S)(S)C1CSSC1=S
barrier: 88 kJ/mol

reactant: CSCC(=S)S.SC1=CCSS1
product: CS/C=C(/S)S[C@@H]1CSS[C@H]1S
barrier: 130 kJ/mol

reactant: CSCC(=S)S.SC1=CCSS1
product: CSC[C@@H](S)S[C@@]1(S)C=CSS1
barrier: 134 kJ/mol

reactant: CSCC(=S)S.SC1=CCSS1
product: CSCC(=S)SC1=CCSS1.S
barrier: 202 kJ/mol